Calculated reactions, lowest barriers found (electronic energies, gas phase; reactants and products apart; ±3 kJ/mol)

O/C=C/C(F)F.[N-]=[N+]=N
* O[C@H]1NN=N[C@@H]1C(F)F, activation energy 98 kJ/mol, energy change -101 kJ/mol  ([3+2] cycloaddition)
* N/N=N\C(C=O)C(F)F, activation energy 104 kJ/mol, energy change -47 kJ/mol  (addition)
* O[C@H]1N=NN[C@@H]1C(F)F, activation energy 108 kJ/mol, energy change -92 kJ/mol  ([3+2] cycloaddition)
* [N-]=[N+]=NC(O)CC(F)F, activation energy 110 kJ/mol, energy change -77 kJ/mol  (addition)
* [N-]=[N+]=NC(CO)C(F)F, activation energy 156 kJ/mol, energy change -64 kJ/mol  (addition)
* N#N.O[C@H]1N[C@@H]1C(F)F, activation energy 158 kJ/mol, energy change -219 kJ/mol
* N=[N+]([NH-])C(C=O)C(F)F, activation energy 174 kJ/mol, energy change 35 kJ/mol  (addition)

CO.O/C=C/S
* COC(O)CS, activation energy 193 kJ/mol, energy change -98 kJ/mol  (addition)

C#[N+][O-].CC#C/C=C/O
* Cc1cnoc1/C=C/O, activation energy 68 kJ/mol, energy change -329 kJ/mol  ([3+2] cycloaddition)
* C=[N+]([O-])C(C)=C=C=CO, activation energy 199 kJ/mol, energy change -29 kJ/mol  (addition)